Calculated relative energies of isomers, kcal/mol (electronic energies, gas phase; best shapes found; ±0.6 kcal/mol)

| isomer | energy |
|---|---|
| CC1(F)CN=C1N | 0.0 |
| C=C(F)/C(N)=N\C | 2.7 |
| C=N/C(N)=C(\C)F | 4.1 |

| isomer | energy |
|---|---|
| C=C(S)COC=O | 0.0 |
| OC1CC(=S)CO1 | 0.1 |
| OC1C=C(S)CO1 | 4.2 |
| O=CCC(=S)CO | 7.9 |
| O/C=C/C(=S)CO | 8.6 |
| S[C@@]12CO[C@@H](C1)O2 | 26.2 |

| isomer | energy |
|---|---|
| C/N=C1\C[C@@H](SC)O[C@@]1(S)Cl | 0.0 |
| C/N=C(\CC(O)SC)C(=S)Cl | 5.2 |
| C=N/C(CC(O)SC)=C(\S)Cl | 8.7 |
| C/N=C1\C[C@@H](SC)OS[C@@H]1Cl | 9.9 |

| isomer | energy |
|---|---|
| C[C@@H]1CC[C@@](C)(N)C1=O | 0.0 |
| CCC(C)C(=O)C(C)=N | 11.7 |
| C[C@@H]1CC[C@@]2(C)N[C@@]12O | 19.4 |
| C[C@@H]1[C@H]2C[C@@](C)(N)[C@@]12O | 43.1 |

| isomer | energy |
|---|---|
| C/C=N/C1COC1(C)C | 0.0 |
| C=CNC1COC1(C)C | 4.0 |
| C=C/N=C/COC(C)C | 4.4 |

| isomer | energy |
|---|---|
| CC1CCC(=N)CS1 | 0.0 |
| CSC(C)CCC#N | 3.1 |
| CCC(C)SCC#N | 5.4 |
| C[C@@H]1SC[C@@]2(N)C[C@@H]12 | 14.2 |
| C=C(N)CCC(C)=S | 17.5 |
| C/C=C/CC(=N)CS | 18.7 |

| isomer | energy |
|---|---|
| CCOC(=S)CCF | 0.0 |
| CCOCCC(F)=S | 10.3 |
| CCOC/C=C(\F)S | 21.8 |

| isomer | energy |
|---|---|
| C[C@@]1(Br)OCC[C@@H]1C=N | 0.0 |
| C/C(Br)=C1/CCOC1N | 4.5 |
| C/C(Br)=C(\C=N)CCO | 12.0 |
| C=C(Br)/C(=C\N)CCO | 16.9 |

| isomer | energy |
|---|---|
| CC#CCCS[SiH2]O | 0.0 |
| O[SiH2]C/C=C1\CCS1 | 2.8 |
| O[SiH2]CC#CCCS | 13.3 |

| isomer | energy |
|---|---|
| CB1C(=N)CC1(O)C#N | 0.0 |
| CB1N=C=C(O)CC1=N | 7.3 |
| C=BC(=N)CC(O)=C=N | 45.1 |